Calculated reactions, lowest barriers found (electronic energies, gas phase; products apart; from a machine-learned potential, ±0.6 kcal/mol)

# C/C=C\C(=O)CN=O
* C=CC1ONCC1=O, barrier 30.2 kcal/mol, ΔE -11.0 kcal/mol
* C=C/C=C(\O)CN=O, barrier 32.6 kcal/mol, ΔE 5.7 kcal/mol  ([1,5] hydrogen shift)
* C=NOC(C)C=C=O, barrier 35.3 kcal/mol, ΔE -6.4 kcal/mol  ([3,3] sigmatropic shift)
* C=NO.CC=C=C=O, barrier 50.0 kcal/mol, ΔE 24.9 kcal/mol
* C/C=C\C(O)=C\N=O, barrier 54.4 kcal/mol, ΔE -4.3 kcal/mol  ([1,3] hydrogen shift)
* C/C=C\C(O)=C/N=O, barrier 54.8 kcal/mol, ΔE 0.0 kcal/mol  ([1,3] hydrogen shift)
# N=C(/N=C/O)/N=C/F
* N=C(/N=C/F)NC=O, barrier 36.2 kcal/mol, ΔE -12.4 kcal/mol  ([1,3] hydrogen shift)
* N#C/N=C/O.N=CF, barrier 66.5 kcal/mol, ΔE 13.1 kcal/mol
* N#CF.N=C=NCO, barrier 72.4 kcal/mol, ΔE 41.0 kcal/mol